Loss of formaldehyde, calculated (electronic energies, gas phase; products apart; closed-shell steps only; machine-learned potential)

barrier, reaction energy in kJ/mol
- COC1(N=S)NC=NO1 → C=O.S/N=c1\[nH]cno1: 104 ± 9, -44 ± 9
- C/C=C(/N)C(Cl)CO → C=O.CC/C(N)=C/Cl: 155 ± 2, +80 ± 2
- CCC=C=C(C)CO → C=O.CC#CCCC: 180 ± 1, +77 ± 1
- NC(=O)C(Cl)CO → C=O.N/C(O)=C\Cl: 187 ± 2, +192 ± 2
- C[C@H]1N(CO)[C@]12NNCO2 → C=O.C[C@H]1N[C@]12NNCO2: 189 ± 3, +74 ± 3
- C=C(C)C(Cl)CO → C=O.CC(C)=CCl: 189 ± 2, +80 ± 2
- O=CC(Cl)CO → C=O.O/C=C\Cl: 189 ± 2, +111 ± 2
- C=CC(S)CO → C/C=C\S.C=O: 195 ± 2, +76 ± 2
- C=CC#CC(C=O)OC → C=CC=C=CC=O.C=O: 199 ± 2, +9 ± 2
- C=C=NC1C(=C)N1CO → C=C=NC1NC1=C.C=O: 212 ± 3, +76 ± 3
- C=C=C(CO)OCBr → C=O.CC#COCBr: 217 ± 2, +122 ± 2
- COC=C=C1CC(C)CS1 → C#C[C@H]1C[C@H](C)CS1.C=O: 232 ± 3, +72 ± 3
- C/N=C(\C)C(C)(F)OC → C=O.CN/C(C)=C(\C)F: 242 ± 3, +104 ± 3
- OCC(Cl)C1CCC1 → C=O.CCC/C=C/Cl: 346 ± 2, +80 ± 2
- C/C(=C\O)C(C)(CO)C(C)C → C/C(=C\O)C(C)C(C)C.C=O: 379 ± 2, +73 ± 2
- C[C@@H](CO)[C@H](C)C[C@H](C)O → C=O.CC[C@H](C)C[C@H](C)O: 381 ± 2, +76 ± 2
- CP(C)C(Cl)CO → C=O.CP(C)CCl: 404 ± 2, +87 ± 2
- N#CC(Cl)CO → C=O.N#CCCl: 408 ± 2, +89 ± 2
- CC[C@](C)(CO)O[Si@@H](O)S → C=O.CC[C@@H](C)O[Si@@H](O)S: 408 ± 3, +87 ± 3
- C=CCC(Cl)CO → C=CCCCl.C=O: 410 ± 2, +91 ± 2
- OCC(Cl)C1CCC1 → C=O.ClCC1CCC1: 413 ± 2, +93 ± 2
- OCC(Cl)Cc1ccccc1 → C=O.ClCCc1ccccc1: 413 ± 3, +90 ± 3
- OCC(Cl)C(F)(F)F → C=O.FC(F)(F)CCl: 416 ± 2, +85 ± 2
- CC(=O)OC(Cl)CO → C=O.CC(=O)OCCl: 425 ± 2, +95 ± 2
- C[C@H]([C@@H](N)CO)[C@@H](Cl)CS → C=O.C[C@H](CN)[C@@H](Cl)CS: 432 ± 3, +90 ± 3